Calculated reactions (gas phase, electronic energies; from a machine-learned potential)

CCC(=O)OCC[SiH3]
  CCC1OCC[SiH2]O1   barrier 173 ± 2 kJ/mol
  C=C.CCC(=O)O[SiH3]   barrier 196 ± 2 kJ/mol  (loss of ethylene)
  C=C[SiH3].CCC(=O)O   barrier 203 ± 2 kJ/mol

* * *

N[C@@]12C[C@]1(N=S)C2
  C=C(N)CC#[N+][S-]   barrier 48 ± 2 kJ/mol
  N=C1CC(=NS)C1   barrier 82 ± 2 kJ/mol

* * *

C=C=CSC#COC
  C#CCC(=C=S)OC   barrier 83 ± 2 kJ/mol  ([3,3] sigmatropic shift)
  C#C/C=[S+]\[C-]=C\OC   barrier 171 ± 2 kJ/mol  ([1,6] hydrogen shift)
  C=C=CSC(C)=C=O   barrier 173 ± 9 kJ/mol  ([1,3] shift of a group)